Lowest calculated barriers found (gas phase, no zero-point energy; reactants and products apart; closed-shell steps only; machine-learned potential)

From C/C=C(\S)CN.C=CCPCC

| product | barrier (kcal/mol) | reaction energy (kcal/mol) |
|---|---|---|
| CCPCCCC(C)C(=S)CN | 28.2 ± 0.8 | -24.1 ± 0.8 |
| C=CC(S)(CN)CCCPCC | 40.5 ± 0.8 | -15.9 ± 0.8 |

---

From C=CC(C)(Cl)COC

| product | barrier (kcal/mol) | reaction energy (kcal/mol) |
|---|---|---|
| COC/C(C)=C\CCl | 48.7 ± 0.6 | 1.0 ± 0.6 |
| C=C/C(C)=C/OC.Cl | 51.3 ± 0.6 | 11.7 ± 0.6 |
| C=CC(C)(CCl)OC | 56.6 ± 0.6 | 1.0 ± 0.6 |
| C=C(Cl)C(C)COC | 81.4 ± 0.6 | -0.2 ± 0.6 |

---

From CC(Cl)=C=O.N#CB1CO1

| product | barrier (kcal/mol) | reaction energy (kcal/mol) |
|---|---|---|
| CC1(Cl)CB(C#N)OC1=O | 24.9 ± 0.9 | -85.9 ± 0.7 |
| C=C(Cl)C(=O)C(=N)B1CO1 | 36.0 ± 0.7 | -7.2 ± 0.7 |
| CC(Cl)([C]OB1CO1)C#N | 37.9 ± 0.7 | 14.9 ± 0.7 |
| C=C(Cl)C(=O)/N=C/B1CO1 | 41.5 ± 0.7 | -8.4 ± 0.7 |

---

From C=C1CCC2(C1)OO2

| product | barrier (kcal/mol) | reaction energy (kcal/mol) |
|---|---|---|
| C=C1CCOC(=O)C1 | 28.4 ± 2.0 | -76.3 ± 0.3 |
| C=C1CCC(=O)OC1 | 31.2 ± 0.3 | -75.2 ± 0.3 |
| C=C1CC/C(=[O+]/[O-])C1 | 42.2 ± 0.3 | 21.4 ± 0.3 |
| C=C1CC/C(=[O+]\[O-])C1 | 42.9 ± 0.3 | 21.8 ± 0.3 |
| C=C1C=C(OO)CC1 | 61.1 ± 0.3 | -2.8 ± 0.3 |
| C=C1CC=C(OO)C1 | 64.5 ± 0.3 | 2.4 ± 0.3 |

---

From C/N=C1/NC1PC

| product | barrier (kcal/mol) | reaction energy (kcal/mol) |
|---|---|---|
| C=NC(=N)CPC | 47.8 ± 0.5 | -27.6 ± 0.5 |
| C/N=C(N)\C=P/C | 49.2 ± 2.1 | -29.4 ± 0.5 |
| C/N=C(N)\C=P\C | 51.2 ± 2.1 | -29.8 ± 0.5 |
| CNC1=NC1PC | 70.9 ± 0.5 | -5.3 ± 0.5 |

---

From OC/N=C\[SiH3]

| product | barrier (kcal/mol) | reaction energy (kcal/mol) |
|---|---|---|
| C=NC=[SiH2].O | 60.8 ± 0.3 | 30.0 ± 0.3 |

---

From C=CSCCBr

| product | barrier (kcal/mol) | reaction energy (kcal/mol) |
|---|---|---|
| C=CBr.CC=S | 50.3 ± 0.4 | 24.5 ± 0.4 |
| C=C.S=CCBr | 60.3 ± 0.5 | 26.5 ± 0.4 |
| Br.C=CSC=C | 61.6 ± 0.5 | 21.6 ± 0.5 |

---

From C=C(B(C)CC)C1=CC1

| product | barrier (kcal/mol) | reaction energy (kcal/mol) |
|---|---|---|
| CCB(C)C(C)=C1C=C1 | 60.3 ± 0.7 | 1.4 ± 0.6 |
| CB1CCCC1C1=CC1 | 81.2 ± 0.6 | -11.4 ± 0.6 |